Calculated start, saddle point and product (gas phase, no zero-point energy; machine-learned potential, ±2 kJ/mol)

CO.[C-]#CC(=O)OC → COC=C=C([O-])OC (addition)

15
reactant, positions in Å
C -0.480 0.235 0.952
C -0.543 0.427 -0.273
C -0.610 0.639 -1.674
O -1.576 0.517 -2.405
O 0.600 1.025 -2.196
C 0.579 1.224 -3.599
H -0.327 0.007 2.783
H 1.586 1.529 -3.869
H -0.137 1.998 -3.877
H 0.308 0.309 -4.122
C 0.185 -1.630 3.657
O -0.160 -0.273 3.725
H 0.514 -1.903 2.650
H 1.000 -1.842 4.355
H -0.659 -2.281 3.920

15
transition state, 109 kJ/mol above the reactant
C -0.639 1.038 1.603
C -0.591 0.908 0.395
C -0.572 0.747 -1.015
O -1.502 0.416 -1.721
O 0.649 1.044 -1.543
C 0.705 0.913 -2.957
H -0.691 1.191 2.652
H 1.720 1.182 -3.235
H -0.009 1.579 -3.439
H 0.486 -0.109 -3.263
C 0.144 -1.788 2.513
O -0.159 -0.657 3.202
H 0.278 -1.619 1.414
H 1.091 -2.278 2.840
H -0.631 -2.586 2.582

15
product, -16 kJ/mol relative to the reactant
C -0.472 0.785 2.066
C -0.791 1.139 0.839
C -0.728 0.544 -0.424
O -1.570 -0.143 -1.014
O 0.432 0.908 -1.136
C 0.418 0.502 -2.487
H -0.646 1.391 2.949
H 1.369 0.827 -2.908
H -0.405 0.962 -3.035
H 0.318 -0.580 -2.586
C 0.480 -1.306 1.505
O 0.146 -0.405 2.532
H 1.182 -0.855 0.795
H 0.946 -2.166 1.985
H -0.401 -1.625 0.943

Bond lengths, start to saddle to product (Å; atoms in order): H7-O12 1.00, 2.00, 2.01; C1-H7 1.85, 1.06, 1.09; C1-O12 2.84, 2.38, 1.42


C1=N[C@H]2CO[C@H](C2)O1 → O/C=N\C1C=COC1

15
reactant, positions in Å
C 0.341 1.563 -0.954
N 0.574 1.563 0.292
C 0.435 0.263 0.957
C -1.038 -0.091 1.088
O -1.396 -0.615 -0.211
C -0.238 -0.696 -0.982
C 0.897 -0.840 0.013
O -0.048 0.519 -1.728
H 0.441 2.466 -1.542
H 0.949 0.295 1.913
H -1.660 0.775 1.301
H -1.205 -0.866 1.838
H -0.359 -1.473 -1.727
H 1.876 -0.658 -0.423
H 0.866 -1.821 0.482

15
transition state, 226 kJ/mol above the reactant
C 0.521 1.990 -0.405
N 0.806 1.472 0.774
C 0.367 0.108 0.875
C -1.159 -0.033 0.746
O -1.378 -1.231 -0.142
C -0.282 -1.603 -0.624
C 0.886 -0.844 -0.245
O -0.059 1.410 -1.374
H 0.840 3.032 -0.527
H 0.682 -0.293 1.839
H -1.595 0.791 0.194
H -1.698 -0.273 1.655
H -0.333 -2.452 -1.297
H 1.092 -0.220 -1.136
H 1.747 -1.470 -0.016

15
product, 69 kJ/mol relative to the reactant
C 0.810 1.933 -0.386
N 0.764 1.388 0.756
C 0.332 0.004 0.908
C -1.206 -0.129 0.816
O -1.488 -1.322 0.048
C -0.313 -1.717 -0.501
C 0.762 -1.023 -0.120
O 0.534 1.420 -1.605
H 1.105 2.972 -0.467
H 0.682 -0.307 1.892
H -1.628 0.722 0.281
H -1.691 -0.232 1.781
H -0.387 -2.561 -1.169
H 0.380 0.467 -1.517
H 1.779 -1.232 -0.405

Bond lengths, start to saddle to product (Å; atoms in order): C6-O8 1.44, 3.11, 3.43; C7-H14 1.09, 1.11, 2.08; O8-H14 2.60, 2.01, 0.97


CCSC(ON)=C(C)C → C=C.CC(C)C(=S)ON (loss of ethylene)

22
reactant, positions in Å
C -2.274 -0.832 1.223
C -1.048 -0.829 2.117
S 0.131 0.491 1.712
C 0.581 -0.022 0.084
O 1.039 -1.324 -0.018
N 2.277 -1.539 0.682
C 0.486 0.738 -1.018
C -0.153 2.091 -1.033
C 1.002 0.256 -2.342
H -2.948 -1.637 1.512
H -1.990 -0.987 0.183
H -2.808 0.114 1.294
H -0.524 -1.782 2.069
H -1.314 -0.641 3.157
H 2.110 -1.182 1.624
H 2.929 -0.882 0.257
H 0.573 2.849 -1.330
H -0.951 2.108 -1.779
H -0.569 2.364 -0.069
H 1.709 0.979 -2.753
H 0.178 0.181 -3.055
H 1.481 -0.715 -2.267

22
transition state, 178 kJ/mol above the reactant
C -1.838 -0.607 0.741
C -1.273 -0.470 2.016
S 0.883 0.542 1.787
C 1.068 0.079 0.197
O 1.819 -1.005 -0.189
N 2.640 -1.618 0.804
C 0.139 0.484 -0.787
C -0.388 1.901 -0.776
C 0.201 -0.152 -2.155
H -1.927 -1.608 0.337
H -0.894 -0.151 -0.111
H -2.646 0.066 0.477
H -0.860 -1.334 2.515
H -1.582 0.341 2.658
H 2.091 -1.585 1.663
H 3.390 -0.946 0.963
H 0.255 2.539 -1.385
H -1.389 1.930 -1.208
H -0.425 2.306 0.231
H 1.015 0.281 -2.740
H -0.729 0.034 -2.691
H 0.370 -1.224 -2.095

22
product, 45 kJ/mol relative to the reactant
C -3.145 -1.520 1.090
C -2.042 -1.152 1.738
S 1.231 0.781 1.895
C 1.198 0.213 0.360
O 2.043 -0.692 -0.125
N 2.971 -1.282 0.798
C 0.178 0.602 -0.691
C -0.126 2.096 -0.642
C 0.566 0.173 -2.102
H -3.310 -2.548 0.796
H -0.727 0.059 -0.400
H -3.915 -0.805 0.834
H -1.272 -1.865 1.995
H -1.871 -0.125 2.033
H 2.914 -0.685 1.630
H 3.861 -1.088 0.348
H 0.764 2.672 -0.896
H -0.903 2.330 -1.368
H -0.460 2.404 0.345
H 1.473 0.683 -2.426
H -0.237 0.444 -2.786
H 0.732 -0.898 -2.175

Changing bonds at start, saddle and product (Å; atoms numbered as listed): C1-H11 1.09, 1.35, 3.25; C2-S3 1.82, 2.39, 3.80; C7-H11 3.25, 1.39, 1.09